Easiest reactions found, calculated (gas phase, electronic energies; reactants and products apart; from a machine-learned potential)

reaction, reaction energy, barrier (kcal/mol)
C=CN(N)C(C)S>>C/C=[N+](/N)C(C)[S-],15.5 ± 0.5,30.0 ± 0.5
C=CN(N)C(C)S>>C=C[NH+](N)C(C)[S-],24.6 ± 0.5,35.4 ± 0.5
C=CN(N)C(C)S>>C/C=N\N.CC=S,12.4 ± 0.5,36.9 ± 0.5
C=CN(N)C(C)S>>C/C=[N+](\N)C(C)[S-],12.4 ± 0.5,41.0 ± 0.5
C=CN(N)C(C)S>>C/C=N/N.C=CS,15.0 ± 0.5,53.7 ± 0.5
C=CN(N)C(C)S>>C.C=CN(N)C=S,4.0 ± 0.5,85.9 ± 2.1
C/C(O)=C(/N)Cl.O=C(O)CBr>>CC(=O)C(N)(Cl)C(O)(O)CBr,-11.2 ± 0.8,23.9 ± 0.8
C/C(O)=C(/N)Cl.O=C(O)CBr>>CC(O)(C(=N)Cl)C(O)(O)CBr,-3.5 ± 0.8,35.8 ± 0.8
C/C(O)=C(/N)Cl.O=C(O)CBr>>C/C(O)=C(\Cl)NC(O)(O)CBr,-2.5 ± 0.8,39.9 ± 0.8
C/C(O)=C(/N)Cl.O=C(O)CBr>>CC(=O)[C@@](N)(Cl)O[C@H](O)CBr,-4.2 ± 0.8,50.8 ± 0.8
N[C@@H](CCCO)[C@@H](O)F>>F.NC(C=O)CCCO,14.5 ± 0.6,49.1 ± 0.6
N[C@@H](CCCO)[C@@H](O)F>>NCCCCO.O=CF,14.8 ± 0.6,92.6 ± 0.6
C1C2[SiH2]N12>>C=CN=[SiH2],-10.9 ± 0.3,40.5 ± 0.3
C1C2[SiH2]N12>>C1[C-]2[SiH2][NH+]12,35.7 ± 0.3,53.5 ± 0.3
C1C2[SiH2]N12>>C=NC=[SiH2],6.1 ± 0.3,54.4 ± 0.3
C1C2[SiH2]N12>>[SiH3]C1=NC1,0.8 ± 0.3,58.3 ± 0.3
C1C2[SiH2]N12>>[SiH3]C1C=N1,7.0 ± 0.3,62.4 ± 0.3